Substituent effects on [R]c1ccco1 with hydrogen chloride (addition), calculated (gas phase, electronic energies; relative to separate molecules; lowest routes found)

R = 4-(trifluoromethyl)phenyl: Cl.FC(F)(F)c1ccc(-c2ccco2)cc1 → FC(F)(F)c1ccc(C2=CC(Cl)CO2)cc1

| R | barrier (kcal/mol) | reaction energy (kcal/mol) |
|---|---|---|
| phenyl | 28.9 ± 0.9 | -1.1 ± 0.8 |
| 4-fluorophenyl | 29.1 ± 0.9 | -1.3 ± 0.9 |
| methoxymethyl | 30.2 ± 0.6 | -1.5 ± 0.6 |
| propargyl | 31.0 ± 0.7 | -2.3 ± 0.6 |
| 4-(trifluoromethyl)phenyl | 31.9 ± 1.1 | -0.6 ± 1.1 |
| chloro | 32.7 ± 0.5 | -2.3 ± 0.5 |
| bromo | 33.1 ± 0.5 | -2.0 ± 0.5 |
| 4-pyridyl | 33.3 ± 0.9 | -0.3 ± 0.8 |
| fluoromethyl | 33.5 ± 0.6 | -0.8 ± 0.6 |
| silyl | 36.2 ± 0.5 | +0.6 ± 0.5 |
| methylsulfinyl | 36.6 ± 0.6 | -1.7 ± 0.6 |
| methoxycarbonyl | 39.4 ± 0.7 | +1.9 ± 0.7 |
| cyano | 43.0 ± 0.6 | +1.7 ± 0.6 |